Loss of ethane, calculated (gas phase, no zero-point energy; products apart; closed-shell steps only; from a machine-learned potential, ±0.6 kcal/mol)

barrier, reaction energy in kcal/mol
- CCC(O)/C=C(\C)F → C=C(F)/C=C/O.CC: 79, 20
- CCC(=O)CCCCl → CC.O=C=CCCCl: 89, 31
- CC[C@H](NO)[C@@H](C)Cl → CC.CC(Cl)/C=N\O: 101, 12
- CCC1(O)OCNCO1 → CC.O=C1OCNCO1: 87, 0
- CCCCC(Br)(Br)C(=N)CC → CC.CCCCC(Br)(Br)C#N: 107, 14
- B/C(O)=C(\O)CC → BC(O)=C=O.CC: 88, 20